Retro-[4+2] cycloaddition: 10 computed examples (electronic energies, gas phase; products apart; closed-shell steps only)

(barrier, reaction energy; eV)
C1COc2oo[nH]sc2N1 → N=O.O=C1OCCNC1=S: 0.11 ± 0.03, -2.77 ± 0.03
O=C1N=C(CO)OCO1 → C=O.O=C=NC(=O)CO: 1.23 ± 0.03, 0.63 ± 0.03
C=C(O)N1N=CCC(OC)S1 → C=C/N=N/C(=C)O.COC=S: 1.61 ± 0.03, 0.62 ± 0.04
CC1=C2CCSC2OCP1 → C=O.CC(=P)C1=CSCC1: 1.61 ± 0.03, 0.95 ± 0.03
C1SNN=C2CC12 → C=S.N=NC1=CC1: 2.49 ± 0.02, 2.15 ± 0.02
CON(C)C1=C(C)CCCN1 → C=C.C=C(C)C(=N)N(C)OC: 2.78 ± 0.03, 1.41 ± 0.03
CN1CCCC=C1C(O)F → C=C.C=C/C(=N/C)C(O)F: 2.80 ± 0.03, 1.84 ± 0.03
C1NSNCS1 → C=N.S=[NH+]C[S-]: 2.93 ± 0.02, 2.60 ± 0.09
N#CC1(Br)CC=NCC1 → C=C(Br)C#N.C=CN=C: 2.93 ± 0.03, 2.07 ± 0.03
CC1N=COC=C1O → C#CO.C/C=N\C=O: 3.46 ± 0.02, 2.30 ± 0.02